Computed reactions, easiest found (gas phase, no zero-point energy; relative to separate molecules; products apart, ions in contact; closed-shell steps only)

CC(C)(C)[SiH2]Cl.CN
1. CN[SiH](Cl)C(C)(C)C.[H][H]; Ea = 177 ± 2 kJ/mol, energy change -52 ± 2 kJ/mol
2. C.CC(C)(C)[SiH](N)Cl; Ea = 321 ± 2 kJ/mol, energy change -158 ± 2 kJ/mol

---

CO[SiH2]Cl.c1c[nH]cn1
1. CO[Si@@H](Cl)[C@H]1C=NCN1; Ea = 149 ± 3 kJ/mol, energy change -6 ± 3 kJ/mol
2. CO[Si@@H](Cl)[C@@H]1N=CCN1; Ea = 165 ± 3 kJ/mol, energy change 0 ± 3 kJ/mol
3. CO[Si@@H](Cl)[C@H]1N=CCN1; Ea = 171 ± 3 kJ/mol, energy change -3 ± 3 kJ/mol
4. Cl[SiH2]OCC1C=NCN1; Ea = 293 ± 3 kJ/mol, energy change 15 ± 3 kJ/mol

---

CCO.S[SiH2]Cl
1. CCO[SiH2]S.Cl; Ea = 44 ± 2 kJ/mol, energy change -8 ± 2 kJ/mol
2. CCO[SiH](S)Cl.[H][H]; Ea = 107 ± 2 kJ/mol, energy change -101 ± 2 kJ/mol
3. CC[OH+][SiH]([S-])Cl.[H][H]; Ea = 148 ± 2 kJ/mol, energy change 15 ± 2 kJ/mol
4. CCCl.O[SiH2]S; Ea = 232 ± 2 kJ/mol, energy change -31 ± 2 kJ/mol

---

C=[N+](C)[O-].[SiH3]Cl
1. CN(C)O[SiH2]Cl; Ea = 32 ± 2 kJ/mol, energy change -226 ± 2 kJ/mol
2. CN(CCl)O[SiH3]; Ea = 78 ± 2 kJ/mol, energy change -51 ± 2 kJ/mol

---

C=CN(C)C.CC#C[SiH2]Cl
1. C=C=C([SiH2]Cl)C(C)N(C)C; Ea = 135 ± 3 kJ/mol, energy change -61 ± 3 kJ/mol
2. CC(=C=[SiH]Cl)CCN(C)C; Ea = 146 ± 3 kJ/mol, energy change 30 ± 3 kJ/mol
3. C=C=C(CCN(C)C)[SiH2]Cl; Ea = 157 ± 3 kJ/mol, energy change -64 ± 3 kJ/mol

---

CC1(N)C=C1N.Oc1nnon1
1. C[C@@]1(N)C[C@@]1(N)Oc1nnon1; Ea = 15 ± 4 kJ/mol, energy change -159 ± 4 kJ/mol
2. C[C@@]1(N)[C@H](N)[C@H]1Oc1nnon1; Ea = 181 ± 4 kJ/mol, energy change -139 ± 4 kJ/mol
3. C[C@@]1(N)C(=N)[C@@H]1N1NON=C1O; Ea = 193 ± 4 kJ/mol, energy change 43 ± 4 kJ/mol

---

CNSC(C)=N
1. C=N.CC(N)=S; Ea = 228 ± 2 kJ/mol, energy change 22 ± 2 kJ/mol
2. C=C(N)SNC; Ea = 284 ± 2 kJ/mol, energy change 38 ± 2 kJ/mol

---

C=CC(=C)C.ClC[SiH2]Cl
1. CC(C)=CC[SiH](Cl)CCl; Ea = 125 ± 3 kJ/mol, energy change -138 ± 3 kJ/mol
2. C/C=C(/C)C[SiH](Cl)CCl; Ea = 131 ± 3 kJ/mol, energy change -137 ± 3 kJ/mol
3. C=C(C)CC[SiH](Cl)CCl; Ea = 181 ± 3 kJ/mol, energy change -126 ± 3 kJ/mol
4. CC(C)=CCC(Cl)[SiH2]Cl; Ea = 193 ± 3 kJ/mol, energy change -95 ± 3 kJ/mol
5. C=CC(C)(C)[SiH](Cl)CCl; Ea = 196 ± 3 kJ/mol, energy change -114 ± 3 kJ/mol
6. C=C[C@@H](C)C[Si@H](Cl)CCl; Ea = 214 ± 3 kJ/mol, energy change -113 ± 3 kJ/mol
7. C=C(C)[C@@H](C)[C@H](Cl)[SiH2]Cl; Ea = 218 ± 9 kJ/mol, energy change -89 ± 3 kJ/mol
8. C/C=C(/C)CC(Cl)[SiH2]Cl; Ea = 221 ± 9 kJ/mol, energy change -93 ± 3 kJ/mol

---

C=C/C(=C/O)C1=CC1(N)Br
1. C=C/C(C=O)=C1/CC1(N)Br; Ea = 158 ± 3 kJ/mol, energy change -37 ± 3 kJ/mol
2. C=CC(=C=CC(N)Br)C=O; Ea = 185 ± 3 kJ/mol, energy change -55 ± 3 kJ/mol

---

BCC1=CN1C.N[C@@H]1C[C@@]1(O)Cl
1. BCC1=C[NH+]1C.NC1CC1=O.[Cl-]; Ea = 16 ± 4 kJ/mol, energy change -20 ± 4 kJ/mol

---

P.[SiH3]Cl
1. Cl.[SiH3]P; Ea = 252 ± 1 kJ/mol, energy change 73 ± 1 kJ/mol
2. P[SiH2]Cl.[H][H]; Ea = 256 ± 1 kJ/mol, energy change -6 ± 1 kJ/mol
3. PCl.[SiH4]; Ea = 296 ± 1 kJ/mol, energy change 92 ± 1 kJ/mol

---

BO.Cl[SiH2]Br
1. Cl[SiH2][OH+][BH2-]Br; Ea = 58 ± 1 kJ/mol, energy change -4 ± 2 kJ/mol
2. BO[SiH2]Cl.Br; Ea = 94 ± 2 kJ/mol, energy change -2 ± 2 kJ/mol
3. OBBr.[SiH3]Cl; Ea = 125 ± 1 kJ/mol, energy change 6 ± 2 kJ/mol
4. OB[SiH](Cl)Br.[H][H]; Ea = 140 ± 2 kJ/mol, energy change 34 ± 2 kJ/mol
5. BO[SiH](Cl)Br.[H][H]; Ea = 162 ± 2 kJ/mol, energy change -82 ± 2 kJ/mol